O=C/C=C/c1ccncc1 with 8 partners: lowest calculated barriers found (gas phase, electronic energies; reactants and products apart; closed-shell steps only; machine-learned potential, ±0.8 kcal/mol)

| partner | products | barrier (kcal/mol) | reaction energy (kcal/mol) |
|---|---|---|---|
| hydrogen chloride | O/C=C\C(Cl)c1ccncc1 | 12.0 | -4.5 |
| phosphaethene | O=C/C=C/C1=C[C@H]2CP[C@@H]1C=N2 | 14.2 | -17.1 |
| hydrogen bromide | OC(Br)/C=C/c1ccncc1 | 14.5 | -9.2 |
| cyclopentadiene | O=C/C=C/C1=CC=N[C@H]2[C@@H]1[C@@H]1C=C[C@H]2C1 | 27.9 | -1.1 |
| silane | [SiH3]O/C=C\Cc1ccncc1 | 28.2 | -38.5 |
| vinyl alcohol | O[C@H]1COC=C[C@H]1c1ccncc1 | 28.9 | -22.2 |
| phosphine | O=CC(P)Cc1ccncc1 | 45.9 | -20.5 |
| hydrazine | C=Cc1ccncc1.NNC=O | 60.0 | -12.3 |